Computed reactions and their energies (electronic energies, gas phase; reactants and products apart; closed-shell steps only; machine-learned potential, ±0.5 kcal/mol)

reactant: C[SiH2][C:1]1(C)NN[S:2]1
product: C[SiH2]/[C:1](C)=[NH+]\N[S-:2]
bonds: broken C1–S2
reaction energy: 5 kcal/mol

reactant: C[SiH2]C1(C)N[NH:1][S:2]1
product: C[SiH2]C(C)([NH+]=[NH:1])[S-:2]
bonds: broken N1–S2
reaction energy: -3 kcal/mol

reactant: C[SiH2][C:1]1(C)NN[S:2]1
product: C[SiH2]/[C:1](C)=[NH+]/N[S-:2]
bonds: broken C1–S2
reaction energy: 6 kcal/mol


reactant: COC[C@H:1]([C@H](C)F)[NH:2][OH:3]
product: COC[C:1](C(C)F)=[NH:2].[OH2:3]
bonds: broken C1–H4, N2–O3; formed O3–H4
reaction energy: -27 kcal/mol

reactant: CO[CH2:1][C@@H:2]([C@@H](C)F)[NH:3]O
product: CO/[CH:1]=[CH:2]/C(C)F.O[NH2:3]
bonds: broken C1–H4, C2–N3; formed N3–H4
reaction energy: 17 kcal/mol

reactant: C[C@@H](F)[C@H](C[O:2][CH3:1])N[OH:3]
product: C[C@@H](F)[C@H](C[OH:2])N[O:3][CH3:1]
bonds: broken C1–O2, O3–H4; formed C1–O3, O2–H4
reaction energy: -2 kcal/mol


reactant: CN(CC[CH:2]=[S:3])[OH:1]
product: CN1CC[CH:2]([SH:3])[O:1]1
bonds: broken O1–H4; formed O1–C2, S3–H4
reaction energy: -9 kcal/mol

reactant: C[N:1](O)C[CH2:2]C=S
product: C[NH+:1](O)C/[CH:2]=C/[S-]
bonds: broken C2–H3; formed N1–H3
reaction energy: 30 kcal/mol

reactant: S=CCC[N:2]([CH3:1])[OH:3]
product: S=CCC[N:2]=[CH2:1].[OH2:3]
bonds: broken C1–H4, N2–O3; formed O3–H4
reaction energy: -20 kcal/mol

reactant: CN(O)C[CH2:1]C=[S:2]
product: CN(O)C/[CH:1]=C/[SH:2]
bonds: broken C1–H3; formed S2–H3
reaction energy: 2 kcal/mol

reactant: C[N:1]([OH:2])[CH2:3]CC=S
product: C/[N:1]=[CH:3]/CC=S.[OH2:2]
bonds: broken N1–O2, C3–H4; formed O2–H4
reaction energy: -23 kcal/mol

reactant: CN(CC[CH:2]=[S:3])[OH:1]
product: CN1CC[CH2:2][S:3][O:1]1
bonds: broken O1–H4; formed O1–S3, C2–H4
reaction energy: -3 kcal/mol


reactant: FN1N[CH2:4]C1=[O:3].OC1P[C:2]1=[CH2:1]
product: O[C@@H]1P[C@@:2]1([CH3:1])[O:3]C1=[CH:4]NN1F
bonds: broken C4–H5; formed C1–H5, C2–O3
reaction energy: -3 kcal/mol


reactant: C1=C2OCC[CH:1]2[NH:2]1
product: C(C1=[CH:1]CCO1)=[NH:2]
bonds: broken C1–N2
reaction energy: -38 kcal/mol

reactant: C1=[C:1]2OCC[CH:2]2N1
product: C1=[NH+][C-:2]2CCO[CH:1]12
bonds: broken C2–H3; formed C1–H3
reaction energy: 25 kcal/mol

reactant: C1CC2[C:2](=[CH:1][NH:3]2)O1
product: C1C[C@H]2[C@@:2]3(O1)[CH2:1][N:3]23
bonds: broken N3–H4; formed C1–H4, C2–N3
reaction energy: 2 kcal/mol


reactant: C1C[C:2](=[CH2:1])CCN1[CH3:3]
product: C1C[C:2]2([CH3:1])CCN1[CH2:3]2
bonds: broken C3–H4; formed C1–H4, C2–C3
reaction energy: -7 kcal/mol

reactant: C=C1CC[N:1]([CH3:2])[CH2:3]C1
product: C=C(CC[N:1]=[CH2:2])C[CH3:3]
bonds: broken N1–C3, C2–H4; formed C3–H4
reaction energy: 14 kcal/mol